Calculated relative energies of isomers, kcal/mol (electronic energies, gas phase; best shapes found; machine-learned potential, ±0.6 kcal/mol)

C=Cc1cc(Cl)c(CC)[nH]1  0
C=CC1=NC(CC)C(Cl)=C1  12
C=CC1=CC(Cl)C(CC)=N1  15
C=CC1=CC(Cl)(CC)C=N1  18

CCBC=C(C)C  0
C=C(C)CCBC  3
C=C(C)CBCC  5
CCB1CC1(C)C  16